Easiest calculated reactions found for CN(C)/C=C/CN, by partner (gas phase, no zero-point energy; relative to separate molecules; closed-shell steps only; from a machine-learned potential, ±3 kJ/mol)

| partner | products | barrier (kJ/mol) | reaction energy (kJ/mol) |
|---|---|---|---|
| hydrogen chloride | CN(C)C(Cl)CCN | 19 | -86 |
| hydroxyborane | CN(C)C(BO)CCN | 79 | -109 |
| hydrazoic acid | CN(C)/C=C/C[NH2+]/N=N\[NH-] | 110 | 92 |
| methanol | COC(CCN)N(C)C | 144 | -68 |
| phosphine | CN(C)C(P)CCN | 151 | -78 |
| vinyl alcohol | CN(C)CC(CN)CC=O | 151 | -115 |
| hydrogen cyanide | C=NC(/C=C/N)N(C)C | 162 | -17 |
| hydroxylamine | CN(C)C(CCN)NO | 203 | -77 |
| methanethiol | CSC(CN)CN(C)C | 209 | -77 |